Easiest reactions found, calculated (gas phase, no zero-point energy; from a machine-learned potential)

Reactant: CC#CC1=CCC=C1C
Product: CC#CC1=C(C)C=CC1
Barrier: 124 ± 2 kJ/mol
Reaction energy: -6 ± 2 kJ/mol

Reactant: CC#CC1=CCC=C1C
Product: CC#CC1=C(C)CC=C1
Barrier: 128 ± 2 kJ/mol
Reaction energy: 0 ± 2 kJ/mol


Reactant: O=C1C=CC=CC1S
Product: O=C1CC=C[C@@H]2S[C@H]12
Barrier: 154 ± 2 kJ/mol
Reaction energy: 2 ± 2 kJ/mol

Reactant: O=C1C=CC=CC1S
Product: O=C=C/C=C\C=C\S
Barrier: 162 ± 2 kJ/mol
Reaction energy: 97 ± 2 kJ/mol

Reactant: O=C1C=CC=CC1S
Product: O=C1CC=CC=C1S
Barrier: 165 ± 3 kJ/mol
Reaction energy: -21 ± 2 kJ/mol

Reactant: O=C1C=CC=CC1S
Product: [O-]C1=CC=CCC1=[SH+]
Barrier: 169 ± 2 kJ/mol
Reaction energy: 116 ± 9 kJ/mol

Reactant: O=C1C=CC=CC1S
Product: O=C=C/C=C\C=C/S
Barrier: 181 ± 2 kJ/mol
Reaction energy: 99 ± 2 kJ/mol

Reactant: O=C1C=CC=CC1S
Product: O=C1CC=CC=CS1
Barrier: 187 ± 9 kJ/mol
Reaction energy: -11 ± 2 kJ/mol

Reactant: O=C1C=CC=CC1S
Product: O=C1C=CC[C@@H]2S[C@H]12
Barrier: 229 ± 2 kJ/mol
Reaction energy: -6 ± 2 kJ/mol